Partners for Cc1ccc(CN=C=S)cc1: lowest calculated barriers found (gas phase, no zero-point energy; relative to separate molecules; machine-learned potential, ±0.04 eV)

- ozone → C[C@@]12C=CC(CN=C=S)=C[C@@H]1OOO2 (barrier 0.47 eV, reaction energy -1.07 eV)
- phosphaethene → CC1=C[C@@H]2CP[C@H]1C=C2CN=C=S (barrier 0.75 eV, reaction energy -0.46 eV)
- formic acid → Cc1ccc(C/N=C(/S)OC=O)cc1 (barrier 1.13 eV, reaction energy +0.32 eV)
- cyclopentadiene → C[C@@]12C=CC(CN=C=S)=C[C@@H]1[C@@H]1C=C[C@H]2C1 (barrier 1.57 eV, reaction energy +0.17 eV)
- methylborane → CBC1C=C(C)CC=C1CN=C=S (barrier 1.66 eV, reaction energy -0.18 eV)
- hydroxyborane → CC1=CCC(CN=C=S)=CC1BO (barrier 1.90 eV, reaction energy -0.09 eV)